Easiest reactions found, calculated (gas phase, electronic energies; relative to separate molecules; products apart, ions in contact; closed-shell steps only)

From PCC1N=NO1.S=C=C1CO1
  S=C[C@@]1(PC[C@H]2N=NO2)CO1   activation energy 20.1 ± 2.2 kcal/mol, reaction energy -44.1 ± 0.8 kcal/mol  (addition)
  OCC1=C(PCC2N=NO2)S1   activation energy 43.3 ± 0.8 kcal/mol, reaction energy -35.7 ± 0.8 kcal/mol

---

From COC(C)([O-])CCC(=O)O
  COC(C)(O)C/C=C(\[O-])O   activation energy 11.1 ± 0.5 kcal/mol, reaction energy -2.6 ± 0.4 kcal/mol  ([1,4] hydrogen shift)
  COC(=O)CCC(C)([O-])O   activation energy 39.1 ± 0.4 kcal/mol, reaction energy -1.3 ± 0.4 kcal/mol  ([1,4] shift of a group)
  COC(C)(O)[CH-]CC(=O)O   activation energy 47.4 ± 0.5 kcal/mol, reaction energy 34.3 ± 0.5 kcal/mol  ([1,3] hydrogen shift)
  [CH2-]C(O)(CCC(=O)O)OC   activation energy 47.8 ± 0.4 kcal/mol, reaction energy 34.5 ± 0.4 kcal/mol  ([1,3] hydrogen shift)
  C=C.COC(C)=O.O=[C-]O   activation energy 56.9 ± 0.5 kcal/mol, reaction energy 36.7 ± 0.4 kcal/mol
  COC1(C)CCO1.O=[C-]O   activation energy 62.7 ± 0.4 kcal/mol, reaction energy 48.6 ± 0.4 kcal/mol

---

From CCCC#CCN(C)OC
  C=C=CCCC.C=NOC   activation energy 51.2 ± 0.7 kcal/mol, reaction energy 10.7 ± 0.7 kcal/mol
  CCCC#C/C=N\C.CO   activation energy 56.5 ± 0.7 kcal/mol, reaction energy -19.7 ± 0.7 kcal/mol  (loss of methanol)
  C=NCC#CCCC.CO   activation energy 58.2 ± 0.7 kcal/mol, reaction energy -14.3 ± 0.7 kcal/mol  (loss of methanol)
  CCC=C=[C-]C[NH+](C)OC   activation energy 66.1 ± 0.8 kcal/mol, reaction energy 59.7 ± 0.7 kcal/mol  ([1,5] hydrogen shift)

---

From C/C(=C/CO/N=C(\C)Br)CO
  C=C[C@@](C)(CO)[C@@](C)(Br)N=O   activation energy 39.4 ± 0.8 kcal/mol, reaction energy 7.7 ± 0.8 kcal/mol  ([3,3] sigmatropic shift)
  C=C[C@@](C)(CO)[C@](C)(Br)N=O   activation energy 50.0 ± 0.8 kcal/mol, reaction energy 9.5 ± 0.8 kcal/mol  ([3,3] sigmatropic shift)

---

From C/C=C1/CC1C(O)=C=O
  C=C1C=C(O)C(=O)C1C   activation energy 28.0 ± 0.4 kcal/mol, reaction energy -63.0 ± 0.4 kcal/mol  ([3,3] sigmatropic shift)

---

From C[C@@H]1CN[C@H](CCl)SC1
  CC(CS)C/N=C/CCl   activation energy 49.5 ± 0.6 kcal/mol, reaction energy 12.8 ± 0.6 kcal/mol
  CC(CS)C/N=C\CCl   activation energy 51.1 ± 0.6 kcal/mol, reaction energy 17.0 ± 0.6 kcal/mol
  CC(CN)CS/C=C/Cl   activation energy 68.6 ± 0.7 kcal/mol, reaction energy 16.6 ± 0.6 kcal/mol
  C[C@@H]1C[NH2+][C@H]([CH-]Cl)SC1   activation energy 71.2 ± 0.6 kcal/mol, reaction energy 64.7 ± 0.6 kcal/mol  ([1,3] hydrogen shift)
  C[C-]1C[NH2+]C(CCl)SC1   activation energy 79.6 ± 0.6 kcal/mol, reaction energy 73.5 ± 0.6 kcal/mol  (hydrogen shift)
  C[C@@H]1CNC[C@H](Cl)SC1   activation energy 106.1 ± 0.8 kcal/mol, reaction energy 4.1 ± 0.6 kcal/mol
  C=NC(CCl)SCCC   activation energy 107.4 ± 0.6 kcal/mol, reaction energy 18.6 ± 0.6 kcal/mol

---

From CN[C@@H]1C[C@@H](O)[C@H]1OC
  CN[C@H](C)[C@@H](C=O)OC   activation energy 81.4 ± 0.7 kcal/mol, reaction energy -10.4 ± 0.6 kcal/mol
  CNC(CC=O)COC   activation energy 81.6 ± 0.6 kcal/mol, reaction energy -10.3 ± 0.6 kcal/mol
  C/N=C/[C@H](OC)[C@@H](C)O   activation energy 87.5 ± 0.6 kcal/mol, reaction energy -11.3 ± 0.6 kcal/mol
  C/N=C\[C@H](OC)[C@@H](C)O   activation energy 89.1 ± 0.6 kcal/mol, reaction energy -7.0 ± 0.6 kcal/mol
  C/N=C/CC(O)COC   activation energy 93.4 ± 0.6 kcal/mol, reaction energy -10.4 ± 0.6 kcal/mol
  C/N=C\CC(O)COC   activation energy 93.6 ± 0.6 kcal/mol, reaction energy -5.4 ± 0.6 kcal/mol

---

From C#C/C(=N/N)C(C)=N
  C#C/C(N=N)=C(\C)N   activation energy 9.1 ± 0.6 kcal/mol, reaction energy 3.0 ± 0.6 kcal/mol  ([1,5] hydrogen shift)
  C.C#C/C(C#N)=N/N   activation energy 102.8 ± 0.6 kcal/mol, reaction energy 11.4 ± 0.6 kcal/mol  (loss of methane)

---

From C[C@@H]1NNC[C@](C)(S)[C@H]1O
  CC1=CNN[C@@H](C)[C@@H]1O.S   activation energy 70.9 ± 0.7 kcal/mol, reaction energy 18.2 ± 0.7 kcal/mol  (loss of hydrogen sulfide)
  C=C1CNN[C@@H](C)[C@@H]1O.S   activation energy 71.2 ± 0.8 kcal/mol, reaction energy 23.1 ± 0.7 kcal/mol  (loss of hydrogen sulfide)
  CNN[C@@H](C)[C@H](O)C(C)=S   activation energy 82.3 ± 0.7 kcal/mol, reaction energy 16.7 ± 0.7 kcal/mol
  CCNNCC(C)(S)C=O   activation energy 92.7 ± 0.8 kcal/mol, reaction energy 16.2 ± 0.7 kcal/mol

---

From BCC/C=N/C.NC12CCN1C2
  CN/C=C/C[BH2-][N+]12CCC1(N)C2   activation energy 63.0 ± 0.8 kcal/mol, reaction energy -35.9 ± 0.8 kcal/mol  (addition)

---

From C/C(Br)=N\C#CN
  C=C(Br)N=C=CN   activation energy 50.0 ± 0.5 kcal/mol, reaction energy -1.8 ± 0.5 kcal/mol  ([1,5] hydrogen shift)
  C=C(Br)/N=C/[C]N   activation energy 50.0 ± 0.6 kcal/mol, reaction energy 13.2 ± 0.5 kcal/mol  ([1,4] hydrogen shift)
  C/C(Br)=N/[C]C=N   activation energy 72.1 ± 0.5 kcal/mol, reaction energy 11.7 ± 0.5 kcal/mol  ([1,2] hydrogen shift)
  CC(Br)N=C=C=N   activation energy 82.0 ± 0.5 kcal/mol, reaction energy 8.0 ± 0.5 kcal/mol  ([1,5] hydrogen shift)

---

From C=C1CC(=N)C1.C=C1N=N1
  C=C1NN1CC1=CC(=N)C1   activation energy 20.8 ± 0.8 kcal/mol, reaction energy -21.2 ± 0.7 kcal/mol  (addition)
  N=C1CC2(CCC3=NN32)C1   activation energy 21.6 ± 0.7 kcal/mol, reaction energy -31.7 ± 0.7 kcal/mol  ([4+2] cycloaddition)
  N=C1CC2(C1)CC1=NN1C2   activation energy 21.9 ± 0.7 kcal/mol, reaction energy -27.5 ± 0.7 kcal/mol  ([4+2] cycloaddition)
  N=C1C=C(CCC2N=N2)C1   activation energy 36.2 ± 0.7 kcal/mol, reaction energy -42.1 ± 0.7 kcal/mol  (addition)
  C=C1C=C(NCC2N=N2)C1   activation energy 39.6 ± 0.7 kcal/mol, reaction energy -34.0 ± 0.7 kcal/mol  (addition)
  C=C1CC(=N)N2C(=C)N2C1   activation energy 47.3 ± 2.1 kcal/mol, reaction energy -41.7 ± 0.7 kcal/mol